Isomers by computed energy, kcal/mol (electronic energies, gas phase; best shapes found; ±0.4 kcal/mol)

isomer,energy
O=C=CBNS,0.0
OC1=CB1NS,28.8
OC#CBNS,34.6
O[C]C1BNS1,62.1